Ring closure (ring of 6): 4 computed examples (gas phase, no zero-point energy; from a machine-learned potential, ±0.7 kcal/mol)

reaction energy, barrier in kcal/mol
- C#C/C=C(/C#CCC)N=C → CCC#CC1=NCC=C=C1: 6.9, 30.7
- C=NC(C)=C=C=C(Cl)Cl → CC1=NCC(Cl)(Cl)C#C1: 8.3, 33.9
- C#CS[C@@H](C)[C@]1(N)CN1 → CC1S[C-]=C[NH+]2CC12N: 25.1, 30.7
- C/[O+]=C(/C=C/F)OC(C)=O → COC1=CC(F)[O+]=C(C)O1: 5.5, 16.5